Addition, calculated barrier and reaction energy (gas phase, electronic energies; relative to separate molecules; closed-shell steps only; machine-learned potential, ±0.8 kcal/mol)

(barrier, reaction energy; kcal/mol)
BOC(C)=O.C=CC(C)F>>CC(=O)OB[C@@H](C)[C@@H](C)F  2.2  -35.0
C=C=CC#CS.O=C1C=CO1>>C=C=CC(=C=S)C1CC(=O)O1  10.9  -56.4
C#CC(=S)C=S.C=C1NC1=O>>C#CC(S)(C=S)CC1=NC1=O  12.1  -27.8
C=C=C(N)N=N.SC=C=C1CC1>>C=C=C(N)NNC(C=S)=C1CC1  21.4  -36.7
CS/C=C(\C)Cl.O=C(S)CCF>>CS[C@@H](OC(=S)CCF)[C@@H](C)Cl  24.8  -10.6
C=CCCF.C[SiH2]C(O)=S>>C[SiH2]C(=O)SC(C)CCF  28.0  -26.6
C=C=CC#CS.O=C1C=CO1>>C#C[C@@H](C#CS)[C@H]1COC1=O  30.8  -34.0
C=CCCF.C[SiH2]C(O)=S>>C/[SiH]=C(/O)SCCCCF  38.8  11.5
C=C(C)CPC.O=C1CNC1Cl>>C=C(CO[C@@H]1CN[C@H]1Cl)CPC  42.6  -3.2
C=C(C)CPC.O=C1CNC1Cl>>CPC[C@@H](C)CN1CC(=O)[C@H]1Cl  65.4  -19.6